Addition, calculated (gas phase, electronic energies; relative to separate molecules; closed-shell steps only)

reaction energy in kcal/mol
Br.COCc1ccncc1>>COCC1=CC=NC(Br)C1  9.4 ± 0.8
C=P.COCOC(C)=O>>C=C(OCOC)OPC  -7.2 ± 0.6
C=CO.COCS>>CO[C@@H](S)[C@H](C)O  -27.7 ± 0.5
C/C=C(\Cl)CO.CC#Cn1oncoo1>>C/C=C(\Cl)CO/C(C)=C/n1oncoo1  -43.3 ± 1.1
COCCC#N.c1c[nH]cn1>>COCCC(=N)C1C=NC=N1  9.2 ± 0.8
CC(=O)O.COCSC>>CSCOCC(C)(O)O  -1.4 ± 0.6
C#CCOC.[SiH4]>>COC/C=C/[SiH3]  -45.0 ± 0.4
COC[SiH3].c1c[nH]cn1>>COC[SiH2]C1N=CCN1  0.0 ± 0.6
CC#CCOC.F>>C/C=C(/F)COC  -23.4 ± 0.5
C=CC=C.COCF>>C=C[C@@H](C)[C@H](F)OC  -25.8 ± 0.6